Computed reactions, easiest found (electronic energies, gas phase; reactants and products apart; closed-shell steps only; from a machine-learned potential)

reaction, barrier, reaction energy (kcal/mol)
CP1CC2NN21.O=C1OC1(O)Br >> CP1CC2N[N+]21C([O-])(Br)C(=O)O  3.4 ± 0.8  -47.1 ± 0.9
C[Si@@]1(O)C[C@H]1S.N#CP1CCN1 >> C[Si]1(O)CCSC(P2CCN2)=N1  35.2 ± 0.8  -59.9 ± 0.8
C[Si@@]1(O)C[C@H]1S.N#CP1CCN1 >> C[Si@@]1(O)C[C@H]1SC(=N)P1CCN1  45.9 ± 0.8  -9.7 ± 0.8
C=CO[C@@H](Cl)[C@H]1CC1=S >> [S-][C@]12CC=[O+][C@@H](Cl)[C@H]1C2  23.6 ± 0.6  22.4 ± 2.1
C=CO[C@@H](Cl)[C@H]1CC1=S >> C=COC(Cl)/C=C1/CS1  27.5 ± 2.1  -9.3 ± 0.6
C=CO[C@@H](Cl)[C@H]1CC1=S >> Cl[C@@H]1OCCSC2=C[C@@H]21  52.8 ± 0.7  -2.1 ± 0.6
C=CO[C@@H](Cl)[C@H]1CC1=S >> C=CO/C(Cl)=C\CC=S  53.5 ± 0.7  -13.0 ± 0.6
C=CO[C@@H](Cl)[C@H]1CC1=S >> ClC1OCCSC2=C1C2  58.5 ± 0.6  -1.8 ± 0.6
C=CO[C@@H](Cl)[C@H]1CC1=S >> C[C@@H]1O[C@@H](Cl)C2=C(C2)S1  60.4 ± 0.7  2.4 ± 0.7
C=NC(C)S.C[C@@H]1C=N[C@@H]1F >> CC1=CN(CN[C@H](C)S)[C@@H]1F  42.2 ± 0.8  -13.1 ± 0.8
C[SiH2]C(C)C#CO >> CC=C=C(O)[SiH2]C  44.0 ± 0.5  -10.2 ± 0.5
C[SiH2]C(C)C#CO >> C[SiH2]C(C)C=C=O  59.9 ± 0.5  -28.2 ± 0.5
C[SiH2]C(C)C#CO >> CC1C=C(O)C[SiH2]1  68.3 ± 2.1  -38.2 ± 0.5
CB1CN1C.CC/C(Br)=N\O >> CCC1(Br)CN(C)B(C)N1O  23.3 ± 0.8  -76.8 ± 0.8
CC1N(O)CNCP1Cl >> CC1=NCNCP1Cl.O  61.8 ± 0.6  -24.0 ± 0.7
CC1N(O)CNCP1Cl >> C=NCP(Cl)C(C)NO  61.9 ± 0.6  17.3 ± 0.6
CC1N(O)CNCP1Cl >> CC1P=CNCN1O.Cl  65.2 ± 0.7  31.7 ± 0.6
CC1N(O)CNCP1Cl >> CNCP(Cl)C(C)N=O  71.5 ± 2.1  25.6 ± 0.6
CC1N(O)CNCP1Cl >> CCP(Cl)CNCN=O  108.5 ± 0.6  21.7 ± 0.6
CC1=C2OC(=O)CCN2N1 >> CC(=N)C1=NCCC(=O)O1  22.1 ± 0.7  -51.3 ± 0.7
CC1=C2OC(=O)CCN2N1 >> CC1=C(O)N(CC=C=O)N1  67.1 ± 0.8  25.4 ± 0.7
CC1=C2OC(=O)CCN2N1 >> CCC(=O)OC1=NN=C1C  85.3 ± 0.7  18.1 ± 0.7